Computed reactions, easiest found (gas phase, no zero-point energy; products apart; closed-shell steps only)

**C=C(F)C(C)(Br)C(=C)P**
- Br.C=C(F)C(=C)C(=C)P: barrier 43.7 ± 0.6 kcal/mol; ΔE +16.4 ± 0.7 kcal/mol
- CC1=C(P)CCC1(F)Br: barrier 44.9 ± 0.6 kcal/mol; ΔE -26.1 ± 0.6 kcal/mol
- C=C1P[C@](C)(F)[C@@]1(C)Br: barrier 45.3 ± 2.1 kcal/mol; ΔE -10.9 ± 0.6 kcal/mol
- C/C(F)=C(/C)Br.C=C=P: barrier 54.2 ± 0.6 kcal/mol; ΔE +27.3 ± 0.6 kcal/mol
- C=C(F)C(C)(Br)C(C)=P: barrier 66.0 ± 0.7 kcal/mol; ΔE -2.3 ± 0.6 kcal/mol
**N#CC1(Cl)CCNC1**
- Cl.N#CC1=CCNC1: barrier 60.4 ± 0.6 kcal/mol; ΔE +12.4 ± 0.6 kcal/mol
- C=NCCC(Cl)=C=N: barrier 69.6 ± 0.6 kcal/mol; ΔE +39.0 ± 0.6 kcal/mol
- N#C[C@H]1CNC[C@H]1Cl: barrier 74.3 ± 0.6 kcal/mol; ΔE -2.5 ± 0.6 kcal/mol
- ClC12[C]NN(CC1)C2: barrier 84.9 ± 0.6 kcal/mol; ΔE +57.4 ± 0.6 kcal/mol
- C=NCC(C)(Cl)C#N: barrier 108.9 ± 0.6 kcal/mol; ΔE +10.4 ± 0.6 kcal/mol
**CC1(Br)OCC(F)=NO1**
- Br.C=C1OCC(F)=NO1: barrier 33.6 ± 0.6 kcal/mol; ΔE +28.5 ± 0.6 kcal/mol
- C=C(F)N=O.CC(=O)Br: barrier 49.6 ± 0.6 kcal/mol; ΔE +27.8 ± 0.6 kcal/mol
- CC(=O)OC/C(F)=N\Br: barrier 52.5 ± 2.1 kcal/mol; ΔE -23.0 ± 0.6 kcal/mol
- CC(=O)O/N=C(/F)CBr: barrier 59.4 ± 0.6 kcal/mol; ΔE -9.9 ± 0.6 kcal/mol
- C=C(Br)OC/C(F)=N\O: barrier 72.4 ± 0.7 kcal/mol; ΔE +21.8 ± 0.6 kcal/mol
- C=C(Br)OCC(F)N=O: barrier 79.6 ± 0.7 kcal/mol; ΔE +38.0 ± 0.6 kcal/mol
**C=CS/C=C/F**
- C#C.FCC=S: barrier 63.8 ± 0.5 kcal/mol; ΔE +39.3 ± 0.4 kcal/mol
- C#CF.CC=S: barrier 78.3 ± 0.4 kcal/mol; ΔE +50.4 ± 0.4 kcal/mol
**CN1CCPC1=C=N**
- CN1CCP=C1[C]N: barrier 42.4 ± 0.6 kcal/mol; ΔE +10.5 ± 0.6 kcal/mol
- C[NH+]1CCP=C1[C-]=N: barrier 50.0 ± 0.6 kcal/mol; ΔE +38.1 ± 0.6 kcal/mol
- C=CP/C(C=N)=N/C: barrier 77.0 ± 2.1 kcal/mol; ΔE +6.7 ± 0.6 kcal/mol
**NCC1CC=CC(=O)C1**
- O[C@]12C=CC[C@H](CN1)C2: barrier 60.5 ± 0.7 kcal/mol; ΔE +2.8 ± 0.6 kcal/mol
- O=C1C[C@H]2CC[C@@H]1NC2: barrier 65.0 ± 0.7 kcal/mol; ΔE -4.6 ± 0.6 kcal/mol
- NCC1CC=C=C(O)C1: barrier 73.1 ± 0.6 kcal/mol; ΔE +51.6 ± 0.6 kcal/mol
- C=N.O=C1C=CCCC1: barrier 107.0 ± 0.7 kcal/mol; ΔE +23.1 ± 0.6 kcal/mol